Calculated reactions and barriers (electronic energies, gas phase; relative to separate molecules; ±2 kJ/mol)

reactant: C(C=[S:3])#[N:2].CCS[NH2:1]
product: CCS[NH:1][S:3]C=C=[NH:2]
bonds: broken N1–H4; formed N1–S3, H4–N2
barrier: 150 kJ/mol
reaction energy: +23 kJ/mol

reactant: C(C=[S:3])#[N:2].NSC[CH3:1]
product: NSC[CH2:1][S:3]C=C=[NH:2]
bonds: broken C1–H4; formed C1–S3, H4–N2
barrier: 289 kJ/mol
reaction energy: -12 kJ/mol